Isomers, calculated energies in kJ/mol (gas phase, electronic energies; best shapes found; machine-learned potential, ±2 kJ/mol)

C=CC(/C=C(/C)N)=C\Cl  0
C=C/C(=C/C(C)=N)CCl  3
C=CC(=C/Cl)/C=C(\C)N  10
C=CC(=C)C(Cl)C(C)=N  10
C=CC1=C[C@](C)(N)[C@@H]1Cl  39
C/C=C1/[C@@H]2N[C@]2(C)[C@@H]1Cl  89
C=C[C@H]1[C@@H]2N[C@]2(C)[C@@H]1Cl  97

CC1CCO/C(=C/C=O)CC1  0
C=CC(C)CCC(=O)/C=C/O  35
C[C@]12CCO[C@@]1(/C=C/O)CC2  60
CC1CCOC(=C=CO)CC1  120

CC(C)(C=N)NO  0
C=C(C)C(N)NO  14
CC1(C)C(N)N1O  43

CCC1=CSCCN1C  0
C=CS/C=C(/CC)NC  56
C=CN(C)/C(=C\S)CC  70
C=CN(C)C(C=S)CC  89

C[C@H](C=O)[C@@](C)(N)Cl  0
C/C(=C\O)C(C)(N)Cl  30
C[C@@H]1[C@H](O)N[C@@]1(C)Cl  45

CC(C)OCC(N)=O  0
COC(C)(C)C(N)=O  3
CC1(C)OCC1(N)O  100